Loss of propene, calculated (electronic energies, gas phase; products apart; closed-shell steps only)

reaction energy in kcal/mol
C=C=C(C#CNC)OC(C)C | C=CC.C=CC(=O)C#CNC | -9.3 ± 0.8
C=NC(CC)(CCC)OC | C=CC.CC/C(=N\C)OC | 13.4 ± 0.7
CCC/C(N=S)=N\COC | C=CC.COCN=C=NS | 7.6 ± 2.1
C=C(C)C(S)SN=O | C=CC.O=NSC=S | 22.4 ± 0.6
C=C(F)C(F)C(C)C | C/C(F)=C/F.C=CC | 29.0 ± 0.6
C=C(F)C(F)C(C)C | C/C(F)=C\F.C=CC | 29.1 ± 0.6